Computed reactions and their energies (electronic energies, gas phase; products apart; ±0.03 eV)

N#CC1=C[CH2:1][CH:2]1Cl>>N#C/C(C=[CH2:1])=[CH:2]\Cl
broken C1-C2
energy change -0.35 eV

ClC1CC=[C:3]1[C:2]#[N:1]>>ClC1CC=[C:3]1[N+:1]#[C-:2]
broken C2-C3; formed N1-C3
energy change 0.95 eV

N#CC1=C[CH2:1][CH:2]1[Cl:3]>>N#CC1=[CH:2][CH:1]=C1.[ClH:3]
broken C1-H4, C2-Cl3; formed Cl3-H4
energy change 2.27 eV

N#C[C:1]1=[CH:2]C[CH:3]1Cl>>N#C[C@H:1]1[C@H:2]2C[C@@:3]12Cl
broken C3-H4; formed C1-H4, C2-C3
energy change 0.93 eV

ClC1C(C#[N:1])=C[CH2:2]1>>ClC1C(=C=[NH:1])C=[CH:2]1
broken C2-H3; formed N1-H3
energy change 1.24 eV

* * *

C/[C:1](Cl)=N/[O:2][CH2:3]C(N)=[C:4]=O>>C[C:1](Cl)(N=[O:2])[C:4](=O)C(N)=[CH2:3]
broken O2-C3; formed C1-C4
energy change -0.09 eV

C/[C:1](Cl)=[N:2]/OCC([NH2:3])=[C:4]=O>>C[C:1]1(Cl)[NH:2]OCC(=[NH:3])[C:4]1=O
broken N3-H5; formed C1-C4, N2-H5
energy change -0.63 eV

C/[C:1](Cl)=N/[O:2][CH2:3][C:4](N)=[C:5]=O>>C[C@:1](Cl)(N=[O:2])[C@@:4]1(N)[CH2:3][C:5]1=O
broken O2-C3; formed C1-C4, C3-C5
energy change 1.05 eV

NC(=C=O)CO/[N:2]=C(\Cl)[CH3:1]>>NC(=C=O)CO[NH:2]C(Cl)=[CH2:1]
broken C1-H3; formed N2-H3
energy change 0.70 eV

C/C(Cl)=N/OCC([NH2:1])=[C:2]=O>>C/C(Cl)=N/OCC(=[NH:1])[CH:2]=O
broken N1-H3; formed C2-H3
energy change -0.45 eV

* * *

S=C(Cl)N1C[C@@H:1]2[O:2][C@:3]12[Br:4]>>S=C(Cl)N1C[CH:1]([Br:4])[C:3]1=[O:2]
broken C1-O2, C3-Br4; formed C1-Br4
energy change -1.96 eV

ClC(=[S:1])[N:2]1[CH2:3][C@@H:4]2[O:5][C@:6]12Br>>Cl/C([SH:1])=[N:2]/[CH:3]=[CH:4]\[C:6](Br)=[O:5]
broken N2-C6, C3-H7, C4-O5; formed S1-H7
energy change -1.74 eV

S=C(Cl)N1[CH2:1][C@@H:2]2[O:3][C@:4]12Br>>S=C(Cl)N1[CH2:1][C:4]1(Br)[CH:2]=[O:3]
broken C1-C2, O3-C4; formed C1-C4
energy change -0.70 eV

S=C(Cl)[N:1]1C[C@@H:2]2[O:3][C@:4]12Br>>S=C(Cl)[N:1]1C[CH:2]1[C:4](Br)=[O:3]
broken N1-C4, C2-O3; formed N1-C2
energy change -1.18 eV